Calculated reactions (gas phase, electronic energies; closed-shell steps only; from a machine-learned potential, ±0.6 kcal/mol)

Start: C=C(CN)NC(N)S

| product | barrier (kcal/mol) |
|---|---|
| C=C(CN)NC=N.S | 27.9 |
| C=C(CN)NC=[NH2+].[SH-] | 31.1 |
| C=C(CN)NC([NH3+])[S-] | 33.1 |
| CC(=N)CN.NC=S | 33.6 |
| C=C(CN)[NH2+]C(N)[S-] | 36.6 |
| C=C(CN)[N-]C([NH3+])S | 52.3 |

Start: CN1[C@@H]2CC(=O)C(=S)[C@H]1C2

| product | barrier (kcal/mol) |
|---|---|
| C=NC1CC=C(S)C(=O)C1 | 35.3 |
| C=[N+]1[C@@H]2CC(O)=C([S-])[C@H]1C2 | 66.1 |
| CN1[C@@H]2C=C(O)C(=S)[C@H]1C2 | 75.0 |

Start: C/C=N\[C@@H](CN)[C@H](F)Cl

| product | barrier (kcal/mol) |
|---|---|
| C[C@H]1NC[C@@H]([C@H](F)Cl)N1 | 55.6 |
| C=N.CC/N=C\C(F)Cl | 59.9 |
| C=C(/N=C\C)C(F)Cl.N | 63.4 |
| C/C=N\C(=C/Cl)CN.F | 67.5 |
| C=C/N=C\C(F)Cl.CN | 71.3 |